Easiest reactions found, calculated (gas phase, electronic energies; reactants and products apart; closed-shell steps only)

N#C[C@H]1CC[C@H]2C[C@]21CS

| product | barrier (eV) | reaction energy (eV) | kind |
|---|---|---|---|
| N=C1SC[C@@]23C[C@@H]2CC[C@H]13 | 2.77 ± 0.03 | 0.08 ± 0.03 |  |
| [C]1NSC[C@@]23C[C@@H]2CC[C@H]13 | 2.93 ± 0.03 | 2.14 ± 0.03 |  |

C=C1C=C[C@H](Br)[C@H]1S

| product | barrier (eV) | reaction energy (eV) | kind |
|---|---|---|---|
| Br.C=C1C=CC=C1S | 1.80 ± 0.02 | 0.68 ± 0.03 | loss of hydrogen bromide |
| SC1C=CC=C1CBr | 1.89 ± 0.09 | -0.03 ± 0.02 | [1,5] shift of a group |
| C[C@]12C=C[C@H](Br)[C@H]1S2 | 2.02 ± 0.09 | -0.12 ± 0.02 |  |
| Br[C@H]1CC=C2CS[C@@H]21 | 2.22 ± 0.09 | 0.45 ± 0.02 |  |
| CC1=CC=C(Br)C1S | 3.27 ± 0.03 | 0.00 ± 0.02 | [1,5] hydrogen shift |

CCC(=C(F)F)C(C)N

| product | barrier (eV) | reaction energy (eV) | kind |
|---|---|---|---|
| CC[C@]1(C(F)F)N[C@H]1C | 3.38 ± 0.09 | 0.13 ± 0.03 |  |
| C[C@H](N)[C@@H]1[C@@H](C)C1(F)F | 3.51 ± 0.03 | 0.25 ± 0.03 |  |
| C=CN.CCC=C(F)F | 3.91 ± 0.03 | 0.94 ± 0.03 |  |

CC(C)CC(O)=C=O

| product | barrier (eV) | reaction energy (eV) | kind |
|---|---|---|---|
| CC1(C)CC1(O)C=O | 1.84 ± 0.02 | -0.32 ± 0.01 |  |
| C[C@H]1CC(=O)[C@H](O)C1 | 2.45 ± 0.01 | -1.31 ± 0.01 |  |
| CC(C)CC=O.[C-]#[O+] | 2.60 ± 0.01 | -0.81 ± 0.01 | loss of carbon monoxide |

COCCS.O/C=C(/Cl)C=S

| product | barrier (eV) | reaction energy (eV) | kind |
|---|---|---|---|
| COCCSS/C=C(/Cl)CO | 1.52 ± 0.03 | -0.65 ± 0.03 | addition |
| COC[C@H](S)[C@@H](O)/C(Cl)=C\S | 2.12 ± 0.03 | -0.51 ± 0.03 | addition |
| COCCS[C@H](O)[C@H](Cl)C=S | 2.33 ± 0.03 | -0.37 ± 0.03 | addition |

CNC=C(O)O

| product | barrier (eV) | reaction energy (eV) | kind |
|---|---|---|---|
| C[NH2+]/C=C(\[O-])O | 0.50 ± 0.02 | 0.36 ± 0.02 | [1,4] hydrogen shift |
| CNC=C=O.O | 2.31 ± 0.02 | 0.87 ± 0.02 | loss of water |
| C.N=CC(=O)O | 2.94 ± 0.02 | -0.49 ± 0.02 | loss of methane |

C/C=C/C(C)(CC)CCBr

| product | barrier (eV) | reaction energy (eV) | kind |
|---|---|---|---|
| C=CBr.CC/C=C(\C)CC | 2.58 ± 0.03 | 1.12 ± 0.03 |  |
| C=C.CC/C=C(/C)CCBr | 2.81 ± 0.03 | 1.07 ± 0.03 | loss of ethylene |

CCNC12N=[PH]1N2.Nc1noc(=O)o1

| product | barrier (eV) | reaction energy (eV) | kind |
|---|---|---|---|
| CCNC12N=P1(OC1ON=C(N)O1)N2 | 1.81 ± 0.04 | -0.88 ± 0.04 | addition |
| CCN(C(=O)O/C(N)=N\O)C12N=[PH]1N2 | 2.04 ± 0.04 | -0.11 ± 0.04 |  |